Easiest reactions found, calculated (gas phase, electronic energies; relative to separate molecules; ±0.8 kcal/mol)

{"reactant": "BrCC1=CCC1.C=C(C)SCC", "reactions_kcal_mol": [{"product": "CCS[C@H](C)C[C@]1(CBr)C=CC1", "barrier": 33.6, "reaction_energy": -20.1, "type": "addition"}, {"product": "CCS[C@H](C)C[C@@H]1CC=C1CBr", "barrier": 34.4, "reaction_energy": -22.4, "type": "addition"}, {"product": "CCS[C@H](C)C[C@H]1CC/C1=C\\Br", "barrier": 38.5, "reaction_energy": -23.2, "type": "addition"}, {"product": "CCSC(C)(C)C1CC/C1=C/Br", "barrier": 39.0, "reaction_energy": -22.7, "type": "addition"}]}